Computed reactions and their energies (electronic energies, gas phase; reactants and products apart; closed-shell steps only; ±0.6 kcal/mol)

Reactions of N=C1CCOCOC1

| product | reaction energy (kcal/mol) |
|---|---|
| C=C(N)CCOC=O | -16 |
| NC1=COCOCC1 | 3 |
| C=CC(=N)COCO | 8 |
| C=O.N=C1CCOC1 | 18 |
| CC1OCOCC1=N | -2 |
| COCOCCC#N | 0 |
| CCOCOCC#N | 6 |


Reactions of COP(C)C(=O)Cl

| product | reaction energy (kcal/mol) |
|---|---|
| COP(C)Cl.[C-]#[O+] | -12 |
| COP(Cl)C(C)=O | -10 |
| CP1OCC1=O.Cl | 23 |
| CO/C(Cl)=[P+](/C)[O-] | 28 |


Reactions of C=CC=C(C)C.NC1=CCP1F

| product | reaction energy (kcal/mol) |
|---|---|
| CC1(C)C=CC[C@@H]2CP(F)[C@@]21N | -34 |
| C=C[C@@H](C(=C)C)[C@]1(N)CCP1F | -13 |


Reactions of NS(=O)(=O)Cc1ccc(Cl)cc1

| product | reaction energy (kcal/mol) |
|---|---|
| N=S(=O)(O)Cc1ccc(Cl)cc1 | 25 |
| NS(=O)(O)=Cc1ccc(Cl)cc1 | 46 |
| O=S1(=O)CC2=CC=C(Cl)CC2N1 | 25 |
| NS(=O)(=O)[C@H]1[C@@H]2C=C(Cl)C=C[C@@H]21 | 36 |
| N=S1(=O)CC2C=CC(Cl)=CC2O1 | 57 |